Loss of hydrogen sulfide: 12 computed examples (gas phase, electronic energies; closed-shell steps only; from a machine-learned potential)

(barrier; kcal/mol)
- P/C=C/CCS → C=C/C=C/P.S: 72.5 ± 0.4
- CCC(C)(CC)C(C)(C)S → C=C(C)C(C)(CC)CC.S: 64.7 ± 0.8
- CC1=C(/C=C/O)C1S → C=C1C=C1/C=C/O.S: 48.4 ± 0.6
- C=C1SCCC1(C)S → C=C1CCSC1=C.S: 60.9 ± 2.1
- C[C@@]1(N)[C@H]([SiH3])CC[C@@]1(N)S → C[C@]1(N)C(=N)CC[C@H]1[SiH3].S: 39.5 ± 0.7
- CSC(C)(O)CCS → C=CC(C)(O)SC.S: 77.3 ± 0.6
- CP[C@@H](C)[C@](O)(S)SS → CPC(C)C(=O)SS.S: 43.3 ± 0.6
- CN(N)CCS → C=CN(C)N.S: 74.3 ± 0.5
- SC1C=NC[SiH2]1 → C1=C[SiH2]C=N1.S: 52.5 ± 0.4
- COC(C)(S)CCO → C=C(CCO)OC.S: 55.1 ± 0.6
- CN/C=C(\C)C(O)(F)S → CN/C=C(\C)C(=O)F.S: 31.8 ± 0.6
- CC1=C(S)NCCN1 → CC1=C=NCCN1.S: 73.7 ± 0.6